Calculated start, saddle point and product (electronic energies, gas phase; ±0.6 kcal/mol)

C#CCN1COCCC1=O → C=C=COC1=NCOCC1 ([3,3] sigmatropic shift)

Start (Å)
C 2.48 -2.72 0.14
C 2.12 -1.66 -0.29
C 1.67 -0.36 -0.80
N 0.37 0.02 -0.27
C 0.32 0.29 1.16
O -0.98 0.33 1.64
C -1.75 1.26 0.90
C -1.95 0.72 -0.50
C -0.64 0.28 -1.14
O -0.53 0.15 -2.35
H 2.80 -3.67 0.50
H 1.58 -0.38 -1.88
H 2.41 0.41 -0.54
H 0.84 -0.51 1.68
H 0.83 1.24 1.36
H -1.24 2.23 0.88
H -2.70 1.38 1.42
H -2.60 -0.15 -0.48
H -2.40 1.46 -1.16

Saddle point (Å), 48.0 kcal/mol above the start
C 1.07 -2.21 -1.26
C 2.09 -1.99 -0.46
C 2.17 -0.92 0.42
N 0.58 0.05 0.34
C 0.29 1.14 1.25
O -1.07 1.44 1.39
C -1.67 1.58 0.11
C -1.68 0.24 -0.58
C -0.31 -0.39 -0.48
O -0.14 -1.39 -1.30
H 0.91 -2.99 -1.99
H 2.85 -0.12 0.17
H 2.15 -1.14 1.48
H 0.65 0.86 2.24
H 0.84 2.02 0.90
H -1.10 2.32 -0.48
H -2.67 1.96 0.27
H -2.39 -0.43 -0.11
H -1.94 0.31 -1.63

Product (Å), 17.5 kcal/mol from the start
C 1.07 -1.92 -1.03
C 2.09 -1.67 -0.25
C 3.20 -1.61 0.43
N 0.36 0.29 0.44
C -0.09 1.41 1.24
O -1.48 1.62 1.28
C -2.02 1.64 -0.03
C -1.86 0.26 -0.65
C -0.46 -0.21 -0.38
O -0.14 -1.27 -1.16
H 1.10 -2.75 -1.72
H 4.04 -1.02 0.08
H 3.30 -2.11 1.39
H 0.22 1.24 2.27
H 0.41 2.31 0.86
H -1.49 2.39 -0.63
H -3.06 1.92 0.05
H -2.56 -0.45 -0.20
H -2.03 0.27 -1.72

Bond lengths, start to saddle to product (Å; atoms in order): C3-N4 1.45, 1.87, 3.42; C1-O10 4.85, 1.47, 1.38


C[C@](O)(F)[C@H]1C[C@@H]1O → CC(=O)[C@H]1C[C@@H]1O.F (loss of hydrogen fluoride)

Start (Å)
C -1.27 -1.22 1.07
C -0.49 0.07 0.99
O 0.73 -0.01 1.66
F -1.27 1.05 1.62
C -0.24 0.51 -0.42
C 0.88 1.47 -0.74
C 0.96 0.04 -1.16
O 0.73 -0.30 -2.50
H -0.72 -2.02 0.58
H -1.45 -1.49 2.11
H -2.24 -1.10 0.58
H 0.57 -0.38 2.53
H -1.13 0.61 -1.01
H 0.67 2.20 -1.51
H 1.51 1.79 0.07
H 1.66 -0.60 -0.63
H 1.51 -0.05 -3.00

Saddle point (Å), 38.2 kcal/mol above the start
C -1.45 -1.24 1.08
C -0.31 -0.32 0.83
O 0.76 -0.40 1.58
F -0.80 1.06 2.07
C -0.19 0.31 -0.48
C 0.83 1.41 -0.67
C 1.11 0.07 -1.21
O 0.96 -0.18 -2.57
H -1.24 -2.16 0.53
H -1.52 -1.46 2.14
H -2.38 -0.82 0.71
H 0.27 0.38 2.22
H -1.07 0.34 -1.10
H 0.54 2.18 -1.37
H 1.36 1.73 0.22
H 1.84 -0.55 -0.69
H 1.70 0.21 -3.04

Product (Å), -4.1 kcal/mol from the start
C -1.67 -0.71 1.05
C -0.36 -0.10 0.65
O 0.51 0.16 1.47
F -0.01 -0.41 3.94
C -0.15 0.19 -0.78
C 0.72 1.38 -1.14
C 1.24 0.01 -1.32
O 1.29 -0.54 -2.60
H -1.82 -1.64 0.50
H -1.71 -0.89 2.12
H -2.48 -0.03 0.76
H 0.25 -0.18 3.07
H -0.95 -0.07 -1.46
H 0.42 1.92 -2.03
H 1.09 1.96 -0.31
H 1.98 -0.34 -0.61
H 2.04 -0.16 -3.06

Changing bonds at start, saddle and product (Å; atoms numbered as listed): C2-F4 1.40, 1.92, 3.32; O3-H12 0.96, 1.13, 1.66; F4-H12 2.49, 1.28, 0.94


BOCC(/C=C/F)CC → CC[C@H]1COB[C@H]1CF

Start (Å)
B -1.16 -2.11 1.75
O -1.49 -1.07 0.96
C -0.61 0.04 0.82
C 0.22 -0.06 -0.45
C -0.60 -0.08 -1.71
C -1.92 -0.09 -1.78
F -2.54 -0.07 -2.98
C 1.23 1.09 -0.52
C 2.28 1.08 0.58
H -0.13 -2.08 2.36
H -1.93 -3.02 1.80
H 0.04 0.09 1.69
H -1.23 0.94 0.79
H 0.79 -1.00 -0.39
H -0.05 -0.07 -2.65
H -2.62 -0.14 -0.96
H 1.72 1.04 -1.49
H 0.68 2.04 -0.51
H 3.03 1.85 0.40
H 2.79 0.12 0.62
H 1.85 1.27 1.56

Saddle point (Å), 21.2 kcal/mol above the start
B -1.12 -1.98 0.25
O -0.85 -1.35 1.50
C -0.16 -0.13 1.35
C 0.59 -0.16 0.01
C -0.24 -1.03 -0.91
C -1.61 -0.79 -1.06
F -2.23 -1.24 -2.15
C 0.88 1.23 -0.54
C 1.76 2.06 0.39
H -0.87 -3.12 0.01
H -2.34 -1.90 -0.07
H 0.50 0.01 2.20
H -0.87 0.71 1.35
H 1.54 -0.68 0.17
H 0.23 -1.62 -1.67
H -2.12 0.04 -0.59
H 1.37 1.14 -1.52
H -0.06 1.75 -0.71
H 1.99 3.03 -0.05
H 2.71 1.55 0.58
H 1.27 2.24 1.34

Product (Å), -27.1 kcal/mol from the start
B -0.70 -2.19 0.66
O -0.38 -1.56 1.80
C 0.14 -0.24 1.52
C 0.55 -0.24 0.05
C -0.39 -1.28 -0.60
C -1.68 -0.73 -1.16
F -1.45 -0.01 -2.33
C 0.59 1.16 -0.55
C 1.56 2.08 0.18
H -1.19 -3.28 0.71
H -2.37 -1.53 -1.42
H 0.96 -0.05 2.21
H -0.65 0.49 1.73
H 1.57 -0.65 0.00
H 0.11 -1.82 -1.41
H -2.17 -0.05 -0.46
H 0.87 1.09 -1.60
H -0.41 1.59 -0.54
H 1.61 3.06 -0.30
H 2.56 1.66 0.18
H 1.26 2.24 1.21

Bond lengths, start to saddle to product (Å; atoms in order): B1-H11 1.19, 1.26, 2.74; B1-C5 4.05, 1.74, 1.59; C6-H11 4.63, 1.66, 1.09